Calculated barriers (gas phase, electronic energies; relative to separate molecules; from a machine-learned potential, ±3 kJ/mol)

reaction, barrier (kJ/mol)
C=CC(=C)C.CC(=O)OC1=CC(=O)OC1=O>>C=CC(=C)CC1(O)C=C(OC(C)=O)C(=O)O1,140
C=CC(=C)C.CC(=O)OC1=CC(=O)OC1=O>>C=C(C)[C@H]1COC2=C(OC(C)=O)[C@@H]1C(=O)O2,264
C=CC(=C)C.CC(=O)C1=CC(=O)OC1=O>>CC(=O)[C@]12CC(C)=CC[C@H]1C(=O)OC2=O,36
C=CC(=C)C.CC(=O)C1=CC(=O)OC1=O>>C=CC(=C)CC1(O)OC(=O)C=C1C(C)=O,128
C=CC(=C)C.O=C1C=C([SiH3])C(=O)O1>>CC1=CC[C@]2([SiH3])C(=O)OC(=O)[C@@H]2C1,51
C=CC(=C)C.O=C1C=C([SiH3])C(=O)O1>>CC1=CC[C@H]2C(=O)OC(=O)[C@@]2([SiH3])C1,52
C=CC(=C)C.O=C1C=C([SiH3])C(=O)O1>>C=CC(=C)CC1([SiH3])CC(=O)OC1=O,117
C=CC(=C)C.O=C1C=C([SiH3])C(=O)O1>>CC1=CCC2(OC1)OC(=O)C=C2[SiH3],131